Calculated reactions and barriers (electronic energies, gas phase; reactants and products apart; closed-shell steps only; machine-learned potential)

C[C:1](N/C=C/O)=[O:2].C[OH:3]>>C[C:1](N/C=C/O)([OH:2])[O:3]C
broken O3-H4; formed C1-O3, O2-H4
ΔE = 3 ± 1 kcal/mol; barrier 38 ± 1 kcal/mol


C[OH:3].Nc1ccc(/[CH:1]=[CH:2]\O)cc1>>C[O:3][CH:1](c1ccc(N)cc1)[CH2:2]O
broken O3-H4; formed C1-O3, C2-H4
ΔE = -15 ± 1 kcal/mol; barrier 58 ± 1 kcal/mol

C[OH:3].Nc1ccc(/C=C\O)[cH:1][cH:2]1>>C[O:3][CH:1]1C(/C=C\O)=CC=C(N)[CH2:2]1
broken O3-H4; formed C1-O3, C2-H4
ΔE = 10 ± 1 kcal/mol; barrier 65 ± 1 kcal/mol

C[OH:3].Nc1ccc(/C=[CH:1]\O)[cH:2]c1>>C[O:3][CH:1](O)/C=C1\C=CC(N)=C[CH2:2]1
broken O3-H4; formed C1-O3, C2-H4
ΔE = 12 ± 1 kcal/mol; barrier 80 ± 1 kcal/mol


C[OH:3].O/C=C\C[CH:1]=[CH2:2]>>C[O:3][CH:1](C/C=C\O)[CH3:2]
broken O3-H4; formed C1-O3, C2-H4
ΔE = -23 ± 1 kcal/mol; barrier 44 ± 1 kcal/mol

C=CC/[CH:1]=[CH:2]\O.C[OH:3]>>C=CC[CH2:1][CH:2](O)[O:3]C
broken O3-H4; formed C1-H4, C2-O3
ΔE = -23 ± 1 kcal/mol; barrier 48 ± 1 kcal/mol

C[OH:3].O/C=C\C[CH:1]=[CH2:2]>>C[O:3][CH2:2][CH2:1]C/C=C\O
broken O3-H4; formed C1-H4, C2-O3
ΔE = -21 ± 1 kcal/mol; barrier 54 ± 1 kcal/mol


C[OH:3].NC/[CH:1]=[CH:2]\O>>C[O:3][CH:2](O)[CH2:1]CN
broken O3-H4; formed C1-H4, C2-O3
ΔE = -18 ± 1 kcal/mol; barrier 54 ± 1 kcal/mol

C[OH:3].NC/[CH:1]=[CH:2]\O>>C[O:3][CH:1](CN)[CH2:2]O
broken O3-H4; formed C1-O3, C2-H4
ΔE = -10 ± 1 kcal/mol; barrier 64 ± 1 kcal/mol


C[OH:3].O/[CH:1]=C\C=[O:2]>>C[O:3][CH:1](O)/C=C\[OH:2]
broken O3-H4; formed C1-O3, O2-H4
ΔE = -15 ± 1 kcal/mol; barrier 15 ± 1 kcal/mol

C[OH:3].O=C/[CH:1]=[CH:2]\O>>C[O:3][CH:2](O)[CH2:1]C=O
broken O3-H4; formed C1-H4, C2-O3
ΔE = -21 ± 1 kcal/mol; barrier 32 ± 1 kcal/mol

O/[CH:1]=C\C=[O:2].O[CH3:3]>>O[CH:1](/C=C\[OH:2])[CH2:3]O
broken C3-H4; formed C1-C3, O2-H4
ΔE = -19 ± 1 kcal/mol; barrier 51 ± 1 kcal/mol

O/[CH:1]=C\C=[O:2].O[CH3:3]>>O[CH2:1]/C=C\[O:2][CH2:3]O
broken C3-H4; formed C1-H4, O2-C3
ΔE = -6 ± 1 kcal/mol; barrier 53 ± 1 kcal/mol


CS/[CH:1]=[CH:2]\O.C[OH:3]>>CS[CH:1]([CH2:2]O)[O:3]C
broken O3-H4; formed C1-O3, C2-H4
ΔE = -11 ± 1 kcal/mol; barrier 63 ± 1 kcal/mol

CS/[CH:1]=[CH:2]\O.O[CH3:3]>>CS[CH2:1][CH:2](O)[CH2:3]O
broken C3-H4; formed C1-H4, C2-C3
ΔE = -24 ± 1 kcal/mol; barrier 89 ± 1 kcal/mol


C[OH:3].O/[CH:2]=[CH:1]\F>>C[O:3][CH:2](O)[CH2:1]F
broken O3-H4; formed C1-H4, C2-O3
ΔE = -23 ± 1 kcal/mol; barrier 51 ± 1 kcal/mol

C[OH:3].O/[CH:2]=[CH:1]\F>>C[O:3][CH:1](F)[CH2:2]O
broken O3-H4; formed C1-O3, C2-H4
ΔE = -25 ± 1 kcal/mol; barrier 61 ± 1 kcal/mol

O/[CH:2]=[CH:1]\F.O[CH3:3]>>O[CH:2]([CH2:1]F)[CH2:3]O
broken C3-H4; formed C1-H4, C2-C3
ΔE = -28 ± 1 kcal/mol; barrier 96 ± 1 kcal/mol


CS/[CH:1]=[CH:2]/O.C[OH:3]>>CS[CH:1]([CH2:2]O)[O:3]C
broken O3-H4; formed C1-O3, C2-H4
ΔE = -15 ± 1 kcal/mol; barrier 58 ± 1 kcal/mol


CS/[CH:1]=[CH:2]\O.C[N:3]=[N+]=[N-:4]>>CS[C@@H:1]1[C@H:2](O)[N:3](C)N=[N:4]1
formed C1-N4, C2-N3
ΔE = -25 ± 1 kcal/mol; barrier 23 ± 1 kcal/mol

CS/[CH:1]=C\[OH:2].C[N:3]=[N+:4]=[N-]>>CS[CH:1](C=[O:2])[N+:4](=[N-])[NH:3]C
broken O2-H5; formed C1-N4, H5-N3
ΔE = 14 ± 1 kcal/mol; barrier 34 ± 1 kcal/mol

CS/[CH:1]=[CH:2]\O.C[N:3]=[N+:4]=[N-]>>CS[C@H:1]1[C@@H:2](O)[N:3]1C.N#[N:4]
broken N3-N4; formed C1-N3, C2-N3
ΔE = -53 ± 1 kcal/mol; barrier 42 ± 2 kcal/mol


C[N:3]=[N+]=[N-:4].O/[CH:2]=[CH:1]\c1cccs1>>C[N:3]1N=[N:4][C@H:2](O)[C@@H:1]1c1cccs1
formed C1-N3, C2-N4
ΔE = -23 ± 1 kcal/mol; barrier 23 ± 1 kcal/mol

C[N:3]=[N+]=[N-:4].O/C=C\c1c[cH:1][cH:2]s1>>C[N:3]1N=[N:4][C@@H:2]2SC(/C=C\O)=C[C@@H:1]21
formed C1-N3, C2-N4
ΔE = -9 ± 1 kcal/mol; barrier 26 ± 1 kcal/mol

CN=[N+]=[N-:3].O/[CH:2]=[CH:1]\c1cccs1>>C/N=N/[N:3]1[C@H:1](c2cccs2)[C@@H:2]1O
formed C1-N3, C2-N3
ΔE = 5 ± 1 kcal/mol; barrier 29 ± 1 kcal/mol

C[N:3]=[N+]=[N-:4].O/C=C\c1c[cH:1][cH:2]s1>>C[N:3]1N=[N:4][C@@H:1]2C=C(/C=C\O)S[C@@H:2]21
formed C1-N4, C2-N3
ΔE = -10 ± 1 kcal/mol; barrier 29 ± 1 kcal/mol

C[N:3]=[N+]=[N-:4].O/C=C\[c:1]1scc[cH:2]1>>C[N:3]1N=[N:4][C@H:2]2C=CS[C@:1]21/C=C\O
formed C1-N3, C2-N4
ΔE = -7 ± 1 kcal/mol; barrier 29 ± 1 kcal/mol

C[N:3]=[N+]=[N-:4].O/C=C\[c:1]1scc[cH:2]1>>C[N:3]1N=[N:4][C@@:1]2(/C=C\O)SC=C[C@H:2]21
formed C1-N4, C2-N3
ΔE = -9 ± 1 kcal/mol; barrier 30 ± 1 kcal/mol


C[N:3]=[N+]=[N-:4].O/[CH:2]=[CH:1]\C(F)F>>C[N:3]1N=[N:4][C@@H:2](O)[C@H:1]1C(F)F
formed C1-N3, C2-N4
ΔE = -26 ± 1 kcal/mol; barrier 24 ± 1 kcal/mol


CO[OH:3].O/[CH:2]=[CH:1]/Br>>CO[O:3][CH:2](O)[CH2:1]Br
broken O3-H4; formed C1-H4, C2-O3
ΔE = -27 ± 1 kcal/mol; barrier 45 ± 1 kcal/mol